[R]C=O with vinyl alcohol (addition): computed barriers against R (gas phase, no zero-point energy; relative to separate molecules; closed-shell steps only; lowest routes found; from a machine-learned potential, ±1.9 kJ/mol)

R = amino: C=CO.NC=O → NCOCC=O

| R | barrier relative to R = H (kJ/mol) | reaction energy (kJ/mol) |
|---|---|---|
| H | 0 | -62 |
| dimethylphosphino | 0 | -41 |
| chloromethyl | 7 | -49 |
| tert-butyl | 14 | -42 |
| methoxymethyl | 15 | -51 |
| 2-hydroxyethyl | 25 | -36 |
| methylthio | 53 | -11 |
| amino | 80 | 24 |
| dimethylamino | 86 | 28 |
(R = H: 189 kJ/mol)